Calculated reactions, lowest barriers found (gas phase, electronic energies; reactants and products apart; closed-shell steps only; machine-learned potential)

Start: F.O=CC1CO1
- O[C@@H](F)[C@@H]1CO1: activation energy 148 ± 2 kJ/mol   energy change -54 ± 2 kJ/mol  (addition)
- O=CC(O)CF: activation energy 193 ± 2 kJ/mol   energy change -107 ± 2 kJ/mol
Start: COO.[SiH3]c1ccco1
- CO[C@@H]1C=C[C@@](O)([SiH3])O1: activation energy 169 ± 9 kJ/mol   energy change -257 ± 3 kJ/mol
- COO[C@@H]1C=C[C@@H]([SiH3])O1: activation energy 222 ± 3 kJ/mol   energy change -4 ± 3 kJ/mol  (addition)
- COOC1CC=C([SiH3])O1: activation energy 224 ± 3 kJ/mol   energy change -33 ± 3 kJ/mol  (addition)
Start: Br.c1coc(-c2ccncc2)c1
- BrC1(c2ccncc2)C=CCO1: activation energy 89 ± 4 kJ/mol   energy change 7 ± 4 kJ/mol  (addition)
- Br[C@@H]1C=CO[C@H]1c1ccncc1: activation energy 139 ± 4 kJ/mol   energy change 5 ± 4 kJ/mol  (addition)
Start: O=CB(O)O.P
- OB(O)C(O)P: activation energy 189 ± 2 kJ/mol   energy change -56 ± 2 kJ/mol  (addition)
- O=CP.OBO: activation energy 291 ± 2 kJ/mol   energy change 27 ± 2 kJ/mol
- O=CB(O)OP.[H][H]: activation energy 301 ± 2 kJ/mol   energy change 44 ± 2 kJ/mol
Start: CC/C(COC)=C(\C)NC
- C=C(CC)/C(C)=N/C.CO: activation energy 144 ± 3 kJ/mol   energy change 34 ± 3 kJ/mol  (loss of methanol)
- C=C(CC)C(C)NC.C=O: activation energy 200 ± 3 kJ/mol   energy change 49 ± 3 kJ/mol  (loss of formaldehyde)
- CCC(COC)/C(C)=N/C: activation energy 253 ± 3 kJ/mol   energy change -22 ± 3 kJ/mol  ([1,3] hydrogen shift)
Start: C[SiH2]C1=CN1
- C[SiH2]C=C=N: activation energy 107 ± 8 kJ/mol   energy change -214 ± 2 kJ/mol
- C/[SiH]=C1C=N/1.[H][H]: activation energy 221 ± 2 kJ/mol   energy change 147 ± 2 kJ/mol  (loss of hydrogen)
- C[SiH2]C1C=N1: activation energy 338 ± 9 kJ/mol   energy change -98 ± 2 kJ/mol  ([1,3] hydrogen shift)
Start: F.O=CB(O)O
- O[B-](O)(F)C=[OH+]: activation energy 26 ± 2 kJ/mol   energy change -13 ± 2 kJ/mol  (addition)
- OB(O)F.[C-]#[O+].[H][H]: activation energy 169 ± 2 kJ/mol   energy change -105 ± 2 kJ/mol  (loss of hydrogen)
Start: C=CPC#CCOCO
- C=C=CPC=C.O=CO: activation energy 187 ± 3 kJ/mol   energy change -42 ± 3 kJ/mol  (loss of formic acid)
- CC1PC1=C=COCO: activation energy 202 ± 3 kJ/mol   energy change 16 ± 3 kJ/mol
- C=CPC#CCO.C=O: activation energy 207 ± 3 kJ/mol   energy change 73 ± 3 kJ/mol  (loss of formaldehyde)
- OCOCC1=C=[PH]=CC1: activation energy 251 ± 9 kJ/mol   energy change 185 ± 9 kJ/mol  (ring closure (ring of 5))
- C#C.OCOCC=C=P: activation energy 271 ± 3 kJ/mol   energy change 159 ± 3 kJ/mol  (loss of acetylene)
Start: NC(=O)C=O.P
- NC(=O)C(O)P: activation energy 158 ± 2 kJ/mol   energy change -68 ± 2 kJ/mol  (addition)
- N=C(O)C(O)P: activation energy 169 ± 2 kJ/mol   energy change -11 ± 2 kJ/mol
- N=C(CO)OP: activation energy 213 ± 2 kJ/mol   energy change -25 ± 2 kJ/mol
- NC(=O)COP: activation energy 237 ± 2 kJ/mol   energy change -91 ± 2 kJ/mol  (addition)
Start: Clc1ccc(-c2ccco2)cc1.c1cc[nH]c1
- ClC1=CC=C(c2ccco2)[C@@H]2[C@H]1[C@H]1C=C[C@@H]2N1: activation energy 163 ± 5 kJ/mol   energy change 103 ± 5 kJ/mol  ([4+2] cycloaddition)
- ClC1=C[C@@H]2C(=C3OC=C[C@@H]3[C@@H]3NC=C[C@@H]32)C=C1: activation energy 204 ± 5 kJ/mol   energy change 104 ± 5 kJ/mol  ([4+2] cycloaddition)
Start: O=C(O)OCCCl
- O=C=O.OCCCl: activation energy 185 ± 2 kJ/mol   energy change -7 ± 2 kJ/mol  (loss of carbon dioxide)
- C=CCl.O=C(O)O: activation energy 216 ± 2 kJ/mol   energy change 65 ± 2 kJ/mol
- C=COC(=O)O.Cl: activation energy 283 ± 2 kJ/mol   energy change 76 ± 2 kJ/mol  (loss of hydrogen chloride)
- OC1(Cl)OCCO1: activation energy 306 ± 2 kJ/mol   energy change 91 ± 2 kJ/mol
- Cl.O=C1OCCO1: activation energy 315 ± 2 kJ/mol   energy change 55 ± 2 kJ/mol  (loss of hydrogen chloride)
- CC(Cl)OC(=O)O: activation energy 323 ± 2 kJ/mol   energy change -13 ± 2 kJ/mol
Start: C=CC(=C)OC.CN(C)C=O
- COC1=CCOC(N(C)C)C1: activation energy 166 ± 3 kJ/mol   energy change -21 ± 3 kJ/mol  ([4+2] cycloaddition)